Computed activation energies (electronic energies, gas phase; closed-shell steps only; machine-learned potential)

reaction, barrier (kcal/mol)
N[C@H]1O[C@@H](F)CC[C@H]1S>>N=C[C@H](S)CC[C@@H](O)F,56.1 ± 0.6
N[C@H]1O[C@@H](F)CC[C@H]1S>>N/C=C(/S)CCC(O)F,62.7 ± 0.6
N[C@H]1O[C@@H](F)CC[C@H]1S>>N=C1CCCC(F)O1.S,73.2 ± 0.6
N[C@H]1O[C@@H](F)CC[C@H]1S>>N[C@@H]1C=CC[C@H](F)O1.S,74.7 ± 0.6
N[C@H]1O[C@@H](F)CC[C@H]1S>>N[C@@H](O)[C@H]1CC[C@H](F)S1,76.3 ± 0.7
N[C@H]1O[C@@H](F)CC[C@H]1S>>NCOC(F)CCC=S,80.4 ± 0.7
N[C@H]1O[C@@H](F)CC[C@H]1S>>N[C@@H](O)[C@H](S)C/C=C/F,86.2 ± 0.6
N[C@H]1O[C@@H](F)CC[C@H]1S>>CC[C@H](F)O[C@H](N)C=S,86.6 ± 0.6
N[C@H]1O[C@@H](F)CC[C@H]1S>>N[C@@H]1C[C@H](S)C[C@H](F)O1,94.7 ± 0.6
CCCC([SiH3])(CC)OC>>CCCC(CC)[SiH2]OC,47.6 ± 0.6
CCCC([SiH3])(CC)OC>>C.C=CC.CCC(=O)[SiH3],86.4 ± 0.6
CCCC([SiH3])(CC)OC>>CCC(CCC[SiH3])OC,88.9 ± 0.6
CB(N)CN(C)CO>>C=O.CNCB(C)N,33.4 ± 0.6
CB(N)CN(C)CO>>CB(N)OCN(C)C,57.6 ± 0.6
CB(N)CN(C)CO>>CB=N.CN(C)CO,74.6 ± 0.6
CC(C)=C(S)OC=O>>CC(C)=C=S.O=CO,28.3 ± 0.6
CC(C)=C(S)OC=O>>CC(C)C(=S)OC=O,48.0 ± 0.6
CC(C)=C(S)OC=O>>CC(C)=C=O.O=CS,52.1 ± 0.6
CC(C)=C(S)OC=O>>C=C(C)C(=O)S.C=O,60.8 ± 0.6
CC1CSC/C1=N\O>>C=C(N=O)C(C)CS,63.9 ± 0.6
CC1CSC/C1=N\O>>C=C(NO)C(C)C=S,75.9 ± 2.1
CC1CSC/C1=N\O>>CSCC(C)C#[N+][O-],76.9 ± 0.6
CC1CSC/C1=N\O>>C[C@H]1CSC[C@@H]1N=O,82.1 ± 0.6
CCC(Cl)O[NH2+][BH2-]/C(N)=N/O>>CCC(=O)Cl.NB/C(N)=N/O.[H][H],34.8 ± 0.8